[R]C=C(C)O (loss of water): computed barriers against R (gas phase, no zero-point energy; products apart; closed-shell steps only; lowest routes found; from a machine-learned potential)

R = ethyl: CC/C=C(/C)O → C=C=CCC.O

R,barrier / kcal/mol,reaction energy / kcal/mol
trimethylsilyl,83.5 ± 0.6,+29.1 ± 0.6
methyl,83.8 ± 0.2,+30.6 ± 0.2
vinyl,84.6 ± 0.2,+31.6 ± 0.2
tert-butyl,84.7 ± 0.3,+27.6 ± 0.3
allyl,85.0 ± 0.3,+32.0 ± 0.3
isopropenyl,85.1 ± 0.3,+30.6 ± 0.3
fluoromethyl,85.3 ± 0.4,+32.6 ± 0.4
H,85.7 ± 0.2,+31.5 ± 0.2
2-thienyl,86.4 ± 0.7,+32.6 ± 0.6
ethyl,86.8 ± 0.2,+30.3 ± 0.3
cyclopropyl,87.1 ± 0.3,+32.1 ± 0.3
mercapto,87.3 ± 0.3,+36.2 ± 0.3
fluoro,87.5 ± 0.3,+35.0 ± 0.3
trifluoromethyl,87.9 ± 0.6,+34.2 ± 0.6
dimethylphosphino,87.9 ± 0.5,+33.9 ± 0.5
aminomethyl,89.4 ± 0.4,+35.5 ± 0.4